[1,2] shift of a group: 12 computed examples (gas phase, no zero-point energy; closed-shell steps only; machine-learned potential)

barrier, reaction energy in kJ/mol
CC12CN1OOS2 → CC12CN1OS2=O: 23 ± 2, -197 ± 2
S=N[C@@]1(Cl)C[C@H]2CNC=CB21 → [S-][N+]1=C(Cl)CC2CNC=CB21: 31 ± 9, -218 ± 9
COC1([O-])C=CC(=O)C=C1 → COC1C=C([O-])C=CC1=O: 37 ± 2, 2 ± 2
O=C1C=CC([O-])(O)C=C1 → O=C1C=CC([O-])=CC1O: 60 ± 2, -2 ± 2
S=N[C@@]1(Cl)C[C@H]2CNC=CB21 → S=[N+]=C(Cl)[B-]12C=CNCC1C2: 90 ± 9, 19 ± 9
C#CNC(=O)N1OCS1 → C#CN/C([O-])=N/[S+]1CO1: 103 ± 9, -94 ± 3
C=COC(C=C)[N+](=O)[O-] → C=COC(C=C)ON=O: 197 ± 3, -5 ± 3
CB[C@@H](P)[C@H](N)O → CBC=[PH2]C(N)O: 239 ± 2, 81 ± 2
C=COC/C=C\[N+](=O)[O-] → C=COC/C=C\ON=O: 245 ± 3, -1 ± 3
C=COC(Br)/C=C/[N+](=O)[O-] → C=COC(Br)/C=C/ON=O: 254 ± 3, -1 ± 3
CN1NSCCC1(C)N → CN1[NH+]([S-])CCC1(C)N: 267 ± 9, 46 ± 3
CP1[C@@H]2BON[C@@]1(C)CO2 → CC1=P2(C)NOBC2OC1: 292 ± 9, 97 ± 3